Calculated reactions, lowest barriers found (gas phase, electronic energies; reactants and products apart; ±0.03 eV)

CCOC(C)=O.CNC
- CC(=O)N(C)C.CCO: Ea = 1.52 eV, ΔE -0.03 eV
- C.CCOC(=O)N(C)C: Ea = 3.08 eV, ΔE -0.52 eV